Easiest reactions found, calculated (electronic energies, gas phase; products apart)

# C=C(F)C(=C)C(C)(N)N(P)Cl
  C=C(F)C(=C)C(C)(N)N=[PH2]Cl   barrier 36 ± 2 kcal/mol   reaction energy -32 ± 1 kcal/mol
  C=C1[C@](C)(F)PN(Cl)[C@]1(C)N   barrier 44 ± 2 kcal/mol   reaction energy -24 ± 1 kcal/mol
  C=C(F)C(=C)C(C)=N.PNCl   barrier 51 ± 1 kcal/mol   reaction energy +14 ± 1 kcal/mol
  C=C1[C@H](F)CPN(Cl)[C@@]1(C)N   barrier 54 ± 1 kcal/mol   reaction energy -24 ± 1 kcal/mol